Computed reactions and their energies (gas phase, no zero-point energy; relative to separate molecules; products apart, ions in contact; from a machine-learned potential, ±0.7 kcal/mol)

Reactions of CSC(=O)CS.NN
  CS.NNC(=O)CS   ΔE = -9 kcal/mol
  CSC(O)(CS)NN   ΔE = -7 kcal/mol
  CS/C(O)=C\S.NN   ΔE = 19 kcal/mol

Reactions of CSC(=O)CC(C)=O.NN
  CSC(=O)CC(C)(O)NN   ΔE = -16 kcal/mol
  C=C(C)O.CSC(=O)NN   ΔE = -2 kcal/mol
  CSC(O)(CC(C)=O)NN   ΔE = -8 kcal/mol

Reactions of CSC(=O)CC(F)(F)F.NN
  CSC(O)(CC(F)(F)F)NN   ΔE = -6 kcal/mol
  C[NH2+]N.O=C([S-])CC(F)(F)F   ΔE = -3 kcal/mol